Computed reactions and their energies (gas phase, no zero-point energy; products apart; closed-shell steps only; ±0.6 kcal/mol)

**C/N=C(/CO)CC(C)C**

| product | reaction energy (kcal/mol) | kind |
|---|---|---|
| C=C(CO)NC.C=CC | 30.4 | loss of propene |
| CN/C(=C/O)CC(C)C | 7.2 | [1,3] hydrogen shift |
| C=NC(=C)CO.CCC | 29.0 |  |